Isomers, calculated energies in kcal/mol (gas phase, no zero-point energy; best shapes found; from a machine-learned potential, ±0.5 kcal/mol)

NC(=O)CCNBr < N=C(CCN)OBr < NC1(OBr)CCN1
0.0, 28.7, 39.8